Computed barriers for different R in [R]COC(=O)OC with hydroxylamine (gas phase, no zero-point energy; reactants and products apart; closed-shell steps only; lowest routes found; ±0.8 kcal/mol)

R = chloro: COC(=O)OCCl.NO → CO.NOC(=O)OCCl

R,barrier / kcal/mol,reaction energy / kcal/mol
amino,52.3,3.7
2-hydroxyethyl,46.7,3.8
4-methylphenyl,51.8,3.5
cyano,44.0,4.4
difluoromethyl,46.7,4.6
isopropenyl,52.0,3.6
carboxy,45.4,4.9
methoxymethyl,47.1,4.4
oxiranyl,51.4,4.0
fluoromethyl,46.6,4.1
chloro,47.7,4.2